Lowest calculated barriers found (electronic energies, gas phase; reactants and products apart; closed-shell steps only)

From CC[C@H]1C[C@H](C(C)=N)O1

| product | barrier (kJ/mol) | reaction energy (kJ/mol) |
|---|---|---|
| C=CC(C)=N.CCC=O | 242 ± 9 | 30 ± 3 |
| C=CCC.CC(=N)C=O | 262 ± 3 | 45 ± 3 |
| C/C=C\CC(O)C(C)=N | 272 ± 3 | -24 ± 3 |
| CC/C=C/C(O)C(C)=N | 396 ± 3 | -23 ± 3 |
| C.CC[C@H]1C[C@H](C#N)O1 | 424 ± 3 | 40 ± 3 |

---

From CCC(C)C#N.N#COCN

| product | barrier (kJ/mol) | reaction energy (kJ/mol) |
|---|---|---|
| CCC(C)=C=NC(=N)OCN | 181 ± 3 | 18 ± 3 |

---

From C/N=C1\C=C[C@H](OC)[C@H]1N

| product | barrier (kJ/mol) | reaction energy (kJ/mol) |
|---|---|---|
| CN/C(C=N)=C/C=C/OC | 207 ± 3 | 56 ± 3 |
| C/N=C1\CC=CC1N.C=O | 221 ± 3 | 57 ± 3 |
| CNC1=C(N)C(OC)C=C1 | 338 ± 3 | 27 ± 3 |
| C=NC1=CC[C@H](OC)[C@H]1N | 359 ± 3 | 18 ± 3 |

---

From C=NCN=C=O.O[C@H]1C(=S)[C@H]1F

| product | barrier (kJ/mol) | reaction energy (kJ/mol) |
|---|---|---|
| C=NC/N=C(/O)O[C@H]1C(=S)[C@H]1F | 185 ± 4 | 22 ± 4 |